Calculated start, saddle point and product (electronic energies, gas phase; ±0.03 eV)

CCOC1CCC(S)=C(Cl)C1 → CCO.SC1=C(Cl)CC=CC1 (loss of ethanol)

Start (Å)
C -1.60 -2.62 1.17
C -0.28 -1.88 1.30
O -0.37 -0.55 0.83
C -0.23 -0.41 -0.57
C -0.90 0.90 -0.95
C -0.25 2.06 -0.21
C 1.25 2.03 -0.31
S 2.15 3.48 0.10
C 1.89 0.91 -0.67
Cl 3.62 0.91 -0.79
C 1.23 -0.39 -0.99
H -1.91 -2.71 0.13
H -2.38 -2.09 1.71
H -1.52 -3.62 1.58
H 0.01 -1.81 2.35
H 0.51 -2.42 0.77
H -0.73 -1.24 -1.08
H -0.80 1.04 -2.03
H -1.96 0.85 -0.71
H -0.62 3.01 -0.63
H -0.54 2.04 0.84
H 1.06 4.22 0.37
H 1.32 -0.60 -2.06
H 1.78 -1.19 -0.48

Saddle point (Å), 3.11 eV above the start
C -1.75 -2.91 1.33
C -0.48 -2.09 1.40
O -0.52 -0.96 0.56
C -0.10 -0.16 -1.22
C -0.85 0.95 -0.80
C -0.17 2.27 -0.49
C 1.32 2.17 -0.32
S 2.17 3.58 0.28
C 1.99 1.06 -0.66
Cl 3.71 1.00 -0.49
C 1.39 -0.17 -1.24
H -1.93 -3.25 0.31
H -2.60 -2.31 1.64
H -1.69 -3.79 1.98
H -0.29 -1.77 2.43
H 0.38 -2.70 1.10
H -0.59 -0.95 -1.77
H -1.85 1.03 -1.21
H -1.00 0.23 0.29
H -0.37 3.00 -1.29
H -0.59 2.70 0.42
H 1.07 4.32 0.44
H 1.72 -0.27 -2.29
H 1.77 -1.06 -0.73

Product (Å), 0.51 eV from the start
C -1.86 -2.28 1.79
C -0.36 -2.17 1.92
O 0.27 -1.95 0.66
C -0.06 -0.06 -1.83
C -0.84 0.86 -1.27
C -0.31 2.06 -0.54
C 1.19 2.12 -0.48
S 1.92 3.49 0.34
C 1.95 1.17 -1.04
Cl 3.67 1.28 -0.95
C 1.44 -0.03 -1.77
H -2.13 -3.09 1.11
H -2.29 -1.35 1.40
H -2.32 -2.47 2.76
H -0.09 -1.37 2.62
H 0.06 -3.10 2.30
H -0.50 -0.90 -2.36
H -1.91 0.77 -1.35
H -0.13 -1.16 0.26
H -0.69 2.97 -1.01
H -0.71 2.07 0.48
H 0.75 4.05 0.68
H 1.86 -0.05 -2.78
H 1.81 -0.94 -1.28

Bond lengths, start to saddle to product (Å; atoms in order): O3-C4 1.42, 2.00, 3.14; C5-H19 1.09, 1.32, 2.64; O3-H19 2.62, 1.31, 0.96


C=CC#C[C@@H](OC)[C@@H](C)S → C=CC=C=CC(C)S.C=O (loss of formaldehyde)

Start (Å)
C -0.31 -2.29 -3.40
C 0.59 -1.90 -2.50
C 0.25 -1.28 -1.26
C -0.02 -0.77 -0.20
C -0.38 -0.12 1.07
O 0.55 -0.41 2.09
C 1.90 -0.08 1.79
C -0.58 1.39 0.86
C -1.68 1.67 -0.15
S -1.04 2.20 2.42
H -1.37 -2.17 -3.22
H -0.00 -2.75 -4.33
H 1.65 -2.03 -2.70
H -1.32 -0.53 1.43
H 2.03 0.99 1.64
H 2.24 -0.61 0.90
H 2.49 -0.40 2.65
H 0.35 1.82 0.50
H -1.83 2.74 -0.26
H -1.42 1.26 -1.13
H -2.62 1.23 0.18
H -0.18 1.52 3.19

Saddle point (Å), 2.11 eV above the start
C 0.63 -2.32 -2.92
C 1.33 -1.80 -1.91
C 0.73 -1.09 -0.80
C -0.33 -0.58 -0.33
C -0.76 0.07 0.79
O 0.78 0.07 1.87
C 1.88 -0.44 1.42
C -1.07 1.55 0.73
C -2.34 1.80 -0.08
S -1.34 2.26 2.38
H -0.45 -2.24 -2.95
H 1.13 -2.83 -3.73
H 2.41 -1.90 -1.89
H -1.38 -0.48 1.49
H 2.67 0.25 1.13
H 1.59 -0.90 0.18
H 2.20 -1.39 1.85
H -0.23 2.06 0.26
H -2.58 2.86 -0.09
H -2.21 1.45 -1.10
H -3.18 1.27 0.36
H -0.19 1.82 2.91

Product (Å), 0.33 eV from the start
C 0.31 -1.73 -2.89
C 1.32 -1.77 -2.02
C 1.27 -1.30 -0.63
C 0.21 -0.76 -0.07
C -0.86 -0.20 0.44
O 1.34 0.48 3.51
C 2.03 0.01 2.64
C -1.14 1.28 0.35
C -2.34 1.55 -0.55
S -1.54 1.97 1.99
H -0.66 -1.33 -2.61
H 0.42 -2.09 -3.90
H 2.27 -2.18 -2.34
H -1.61 -0.81 0.94
H 2.14 0.49 1.66
H 2.17 -1.42 -0.04
H 2.59 -0.92 2.80
H -0.27 1.79 -0.04
H -2.57 2.61 -0.57
H -2.13 1.21 -1.56
H -3.22 1.02 -0.18
H -0.43 1.57 2.62

Bond lengths, start to saddle to product (Å; atoms in order): C5-O6 1.42, 1.88, 3.84; C7-H16 1.09, 1.35, 3.04; C3-H16 3.01, 1.32, 1.08


CCC(=C=CO)C(C)OC → CC/C(=C\C=O)C(C)OC ([1,3] hydrogen shift)

Start (Å)
C -1.78 1.07 -1.58
C -1.39 -0.32 -1.08
C 0.03 -0.36 -0.56
C 1.06 -0.48 -1.36
C 2.08 -0.61 -2.17
O 2.66 -1.79 -2.55
C 0.19 -0.24 0.94
C 1.64 -0.14 1.40
O -0.57 0.89 1.35
C -0.95 0.84 2.70
H -1.13 1.37 -2.40
H -2.81 1.07 -1.95
H -1.69 1.80 -0.78
H -2.07 -0.62 -0.28
H -1.49 -1.04 -1.89
H 2.56 0.24 -2.63
H 2.19 -2.51 -2.11
H -0.27 -1.14 1.39
H 2.20 -1.02 1.09
H 1.70 -0.05 2.48
H 2.10 0.74 0.95
H -1.59 1.71 2.88
H -0.10 0.89 3.38
H -1.52 -0.07 2.92

Saddle point (Å), 2.10 eV above the start
C -1.17 1.43 -1.58
C -1.16 -0.04 -1.14
C 0.14 -0.44 -0.49
C 1.24 -0.86 -1.18
C 1.28 -0.94 -2.59
O 2.39 -1.48 -2.93
C 0.15 -0.40 1.02
C 1.52 -0.55 1.64
O -0.48 0.82 1.39
C -0.97 0.81 2.71
H -0.40 1.61 -2.33
H -2.13 1.69 -2.01
H -0.98 2.08 -0.73
H -1.98 -0.19 -0.42
H -1.36 -0.68 -2.00
H 0.60 -0.64 -3.38
H 2.59 -1.50 -1.77
H -0.49 -1.23 1.35
H 1.97 -1.49 1.33
H 1.46 -0.53 2.73
H 2.17 0.26 1.31
H -1.50 1.75 2.86
H -0.18 0.74 3.45
H -1.68 -0.01 2.86

Product (Å), -1.02 eV from the start
C -1.13 1.39 -1.65
C -1.13 -0.06 -1.17
C 0.18 -0.46 -0.53
C 1.27 -0.82 -1.23
C 1.33 -0.90 -2.69
O 2.33 -1.21 -3.30
C 0.18 -0.43 0.98
C 1.53 -0.65 1.64
O -0.39 0.81 1.36
C -0.93 0.81 2.66
H -0.37 1.55 -2.42
H -2.10 1.65 -2.06
H -0.91 2.06 -0.82
H -1.92 -0.20 -0.44
H -1.35 -0.73 -2.01
H 0.40 -0.65 -3.24
H 2.20 -1.07 -0.73
H -0.51 -1.23 1.30
H 1.93 -1.63 1.40
H 1.43 -0.59 2.72
H 2.24 0.11 1.32
H -1.44 1.76 2.79
H -0.16 0.72 3.43
H -1.65 -0.00 2.79

Changing bonds at start, saddle and product (Å; atoms numbered as listed): O6-H17 0.96, 1.18, 2.57; C4-H17 2.44, 1.61, 1.08